Isomers by computed energy, kcal/mol (gas phase, no zero-point energy; best shapes found; ±0.6 kcal/mol)

CC(=O)O/C=C\C=N < CC1OC=CC=NO1 < C=CO/N=C\CC=O < C=CO/C=C\C=N/O < CC1ON1/C=C\C=O < C=CO/C=C\CN=O
0.0, 40.0, 51.7, 56.9, 60.8, 76.5

C/C(N)=P\CF < CC(=N)PCF < C=C(N)PCF < C=C([NH3+])[P-]CF
0.0, 1.3, 2.3, 39.6